Calculated reactions (gas phase, electronic energies; relative to separate molecules; closed-shell steps only)

reaction, barrier (kJ/mol)
C#C/C=C\F.C#CC(S)C=N>>N=CC(S)/C=C/C=C=C=CF,147 ± 3
C#C/C=C\F.C#CC(S)C=N>>C#C[C@@H](S)C(=N)[C@@H](F)C=C=C,243 ± 3
C#C/C=C\F.C#CC(S)C=N>>C#CC(S)C(=N)C=C=CCF,245 ± 3
C/C=C(\CC)CCP>>C=C(CC)CC.C=P,190 ± 2
C/C=C(\CC)CCP>>CCC(CC)CC=P,313 ± 2
C/C=C(\CC)CCP>>CC[C@@H]1CCP[C@H]1C,328 ± 2
C/C=C(\CC)CCP>>C/C=C/CCP.C=C,349 ± 9
CCC(C)/N=C(/C)Cl>>C=C=NC(C)CC.Cl,151 ± 2
CCC(C)/N=C(/C)Cl>>C=CCC.CC#N.Cl,223 ± 2
CCC(C)/N=C(/C)Cl>>CC1=NC(C)CC1.Cl,243 ± 2
CCC(C)/N=C(/C)Cl>>C/C=N/C(C)Cl.C=C,252 ± 2
CCC(C)/N=C(/C)Cl>>CCl.[C-]#[N+]C(C)CC,392 ± 2
CCC(C)/N=C(/C)Cl>>C[C@@H]1CC[C@](C)(Cl)N1,410 ± 2
CC(C)ON.CC1C=CO1>>CC(O)/C=C\NOC(C)C,285 ± 3
CNC(=N)C(O)(CN)OC>>CNC(=N)C(=O)CN.CO,202 ± 3
CNC(=N)C(O)(CN)OC>>CN.COC(O)(C#N)CN,284 ± 3
CNC(=N)C(O)(CN)OC>>CN.CNC(=N)C(=O)OC,351 ± 3
CC(C)(N)C(N)(S)ON>>CC(C)(N)C(N)=S.NO,131 ± 3
CC(C)(N)C(N)(S)ON>>CC(C)(N)C([NH3+])([S-])ON,135 ± 3
C=C(C#N)SC.C[C@@H]1CO[C@@H]1P>>C=C(SC)C(=N)P[C@H]1OC[C@H]1C,318 ± 4
C=NC(C)C=O.SN=C1CCC1>>C/C(C=O)=N/CN(S)C1CCC1,170 ± 4